Easiest reactions found, calculated (gas phase, no zero-point energy; reactants and products apart; closed-shell steps only)

# OC1[SiH2]C=CS1
→ O[SiH]1C=CSC1: activation energy 138 ± 2 kJ/mol; energy change -204 ± 2 kJ/mol
→ O=C[SiH2]CC=S: activation energy 174 ± 2 kJ/mol; energy change 58 ± 2 kJ/mol
→ O=C[SiH2]/C=C\S: activation energy 216 ± 2 kJ/mol; energy change 66 ± 2 kJ/mol
→ O.c1csc[siH]1: activation energy 251 ± 2 kJ/mol; energy change 55 ± 2 kJ/mol  (loss of water)
→ O/C=[SiH]/C=C\S: activation energy 295 ± 2 kJ/mol; energy change 155 ± 2 kJ/mol

* * *

# C=C(C)/C(Cl)=C(/C)O
→ CC(=O)C(Cl)=C(C)C: activation energy 94 ± 2 kJ/mol; energy change -40 ± 2 kJ/mol  ([1,5] hydrogen shift)
→ CC1=C(Cl)C(C)(O)C1: activation energy 211 ± 2 kJ/mol; energy change 24 ± 2 kJ/mol  (ring closure (ring of 4))
→ C=C(O)C(Cl)=C(C)C: activation energy 289 ± 2 kJ/mol; energy change 16 ± 2 kJ/mol  ([1,5] hydrogen shift)
→ C.C=C=C(Cl)C(C)=O: activation energy 322 ± 2 kJ/mol; energy change 111 ± 2 kJ/mol  (loss of methane)

* * *

# Cc1csc(=O)[nH]1.F/C=C\Br
→ Cc1csc(OC(F)CBr)n1: activation energy 146 ± 3 kJ/mol; energy change -63 ± 3 kJ/mol  (addition)
→ C=C1NC(=O)S[C@@H]1[C@@H](Br)CF: activation energy 169 ± 3 kJ/mol; energy change -90 ± 3 kJ/mol  (addition)
→ C=C1NC(=O)S[C@@H]1[C@H](F)CBr: activation energy 175 ± 9 kJ/mol; energy change -95 ± 3 kJ/mol  (addition)
→ Cc1csc(OC(Br)CF)n1: activation energy 182 ± 3 kJ/mol; energy change -30 ± 3 kJ/mol  (addition)
→ CC1=NC(=O)S[C@@H]1[C@@H](F)CBr: activation energy 190 ± 3 kJ/mol; energy change -86 ± 3 kJ/mol  (addition)
→ CC1=CS[C@@]2(N1)O[C@H](F)[C@@H]2Br: activation energy 198 ± 3 kJ/mol; energy change 20 ± 3 kJ/mol  ([2+2] cycloaddition)
→ CC1=NC(=O)S[C@@H]1[C@@H](Br)CF: activation energy 207 ± 3 kJ/mol; energy change -91 ± 3 kJ/mol  (addition)

* * *

# C=C[C@@H]1CN1[C@]1(C(=O)O)NO1
→ C=CC1CN=C(C(=O)O)[NH+]1[O-]: activation energy 213 ± 9 kJ/mol; energy change -49 ± 3 kJ/mol

* * *

# CCNC(C#N)C(C)=O
→ CC/N=C\C(C)=O.[C-]#[NH+]: activation energy 217 ± 3 kJ/mol; energy change 171 ± 3 kJ/mol
→ CCN/C(C#N)=C(/C)O: activation energy 274 ± 3 kJ/mol; energy change -10 ± 3 kJ/mol  ([1,3] hydrogen shift)
→ C=C(O)C(C#N)NCC: activation energy 304 ± 3 kJ/mol; energy change 35 ± 3 kJ/mol  ([1,3] hydrogen shift)

* * *

# CN[C@@H]1OC[C@@]1(C#N)C#CF
→ C=C(C#N)C#CF.CNC=O: activation energy 96 ± 3 kJ/mol; energy change -49 ± 3 kJ/mol  (retro-[2+2] cycloaddition)
→ C=O.CN/C=C(\C#N)C#CF: activation energy 142 ± 3 kJ/mol; energy change 14 ± 3 kJ/mol  (retro-[2+2] cycloaddition)

* * *

# CCC#CCOCS
→ C=S.CCC#CCO: activation energy 175 ± 2 kJ/mol; energy change 84 ± 2 kJ/mol
→ C=C=CCC.O=CS: activation energy 199 ± 2 kJ/mol; energy change -1 ± 2 kJ/mol
→ C=C=C(S)CC.C=O: activation energy 219 ± 3 kJ/mol; energy change 46 ± 2 kJ/mol  (loss of formaldehyde)
→ CCC1=CCOCS1: activation energy 243 ± 9 kJ/mol; energy change -135 ± 2 kJ/mol
→ C=C=C(CC)OCS: activation energy 304 ± 2 kJ/mol; energy change -3 ± 2 kJ/mol  ([1,3] shift of a group)

* * *

# CN(S)CC(C)(N)S
→ C[NH+]([S-])CC(C)(N)S: activation energy 90 ± 2 kJ/mol; energy change 34 ± 2 kJ/mol
→ CN(S)CC(C)([NH3+])[S-]: activation energy 136 ± 2 kJ/mol; energy change 84 ± 2 kJ/mol  ([1,3] hydrogen shift)
→ CC(=N)CN(C)S.S: activation energy 169 ± 2 kJ/mol; energy change 61 ± 2 kJ/mol  (loss of hydrogen sulfide)
→ CN(S)[CH-]C(C)([NH3+])S: activation energy 280 ± 2 kJ/mol; energy change 249 ± 2 kJ/mol  ([1,3] hydrogen shift)
→ C=C(N)CN(C)S.S: activation energy 301 ± 2 kJ/mol; energy change 72 ± 2 kJ/mol  (loss of hydrogen sulfide)